Lowest calculated barriers found (electronic energies, gas phase; products apart; closed-shell steps only; from a machine-learned potential)

Start: C=C(C(C)=S)N(C)O

| product | barrier (kcal/mol) | reaction energy (kcal/mol) |
|---|---|---|
| C=C1N(C)OC1(C)S | 44.0 ± 0.6 | 8.1 ± 0.6 |
| C/N=C1\CSC1(C)O | 50.3 ± 2.1 | -39.5 ± 0.6 |
| C=C(S)C(=C)N(C)O | 57.6 ± 0.6 | 3.2 ± 0.6 |
| C=NC(=C)C(C)=S.O | 60.0 ± 0.6 | -22.1 ± 0.6 |

Start: C=C=NOC1C=CCN1C

| product | barrier (kcal/mol) | reaction energy (kcal/mol) |
|---|---|---|
| CC#N.CN1CC=CC1=O | 22.2 ± 0.8 | -79.9 ± 0.7 |
| C=C=NO.Cn1cccc1 | 39.2 ± 0.7 | -7.0 ± 0.7 |

Start: CC/C(O)=C(/C)C(C)F

| product | barrier (kcal/mol) | reaction energy (kcal/mol) |
|---|---|---|
| CCC(=O)[C@@H](C)[C@H](C)F | 63.2 ± 0.6 | -11.6 ± 0.6 |
| CC.CC(=C=O)C(C)F | 90.0 ± 0.6 | 17.5 ± 0.6 |

Start: CO/C=C1/C=NC1

| product | barrier (kcal/mol) | reaction energy (kcal/mol) |
|---|---|---|
| C=NC=C=COC | 43.4 ± 0.5 | 10.1 ± 0.5 |
| CO[C]C1C=NC1 | 66.9 ± 0.5 | 42.8 ± 0.5 |
| CO[C@@H]1[C@@H]2C=N[C@@H]21 | 78.9 ± 0.5 | 22.0 ± 0.5 |
| COCC1=CN=C1 | 91.0 ± 0.5 | 37.6 ± 0.5 |